Addition, calculated (gas phase, no zero-point energy; relative to separate molecules; closed-shell steps only; ±3 kJ/mol)

reaction energy in kJ/mol
BC.O=S(=O)(Cl)CBr>>CBO[SH](=O)(Cl)CBr  -28
CCC1N=C1P.FC1C=CNO1>>CC[C@@H]1C(=P)N1[C@@H]1C[C@H](F)ON1  -99
CBC.N#CCCS(=O)(=O)Cl>>CB(C)C(=N)CCS(=O)(=O)Cl  -66
CC(=O)OCS(=O)(=O)Cl.CO>>COC(C)(O)OCS(=O)(=O)Cl  -11
C#CCCS(=O)(=O)Cl.Cl>>C=C(Cl)CCS(=O)(=O)Cl  -133
C=CO.N#CCCS(=O)(=O)Cl>>N#CCCS(=O)(O)(Cl)CC=O  +135
COC(=O)CS(=O)(=O)Cl.[SiH4]>>COC(CS(=O)(=O)Cl)O[SiH3]  -112
O=S(=O)(Cl)CCCO.[SiH4]>>O=[SH](Cl)(CCCO)O[SiH3]  +74
BO.O=S(=O)(Cl)CCCl>>BOS(=O)(O)(Cl)CCCl  +169
C=CC=C.CSCS(=O)(=O)Cl>>C=CC(C)OS(=O)(Cl)=CSC  +111
C=CO.O=C(O)CCS(=O)(=O)Cl>>CC(O)OS(=O)(Cl)=CCC(=O)O  +92
COC(=O)CS(=O)(=O)Cl.P>>COC(O)(P)CS(=O)(=O)Cl  +23
C=CC=C.CN(C)CS(=O)(=O)Cl>>C=CCCOS(=O)(Cl)=CN(C)C  +130
C#N.O=S(=O)(Cl)CB(O)O>>N=COB(O)CS(=O)(=O)Cl  -26
C#CCS(=O)(=O)Cl.O=CO>>C#CCS(=O)(O)(Cl)C(=O)O  +166